Calculated reactions, lowest barriers found (electronic energies, gas phase; reactants and products apart; closed-shell steps only)

Start: CCOC(C)(C)CS
- CC(C)=CS.CCO: ΔE 67 ± 2 kJ/mol; barrier 273 ± 2 kJ/mol  (loss of ethanol)
- C=C(C)CS.CCO: ΔE 76 ± 2 kJ/mol; barrier 282 ± 2 kJ/mol  (loss of ethanol)
- C=C.CC(C)(O)CS: ΔE 64 ± 2 kJ/mol; barrier 302 ± 2 kJ/mol  (loss of ethylene)
- C=S.CCOC(C)C: ΔE 120 ± 2 kJ/mol; barrier 324 ± 2 kJ/mol
- CCOC(C)(S)CC: ΔE -4 ± 2 kJ/mol; barrier 350 ± 2 kJ/mol
- CC(C)CS.CC=O: ΔE 29 ± 2 kJ/mol; barrier 364 ± 9 kJ/mol  (loss of acetaldehyde)

* * *

Start: O=C=N[C]S
- N#CS.[C-]#[O+]: ΔE -140 ± 1 kJ/mol; barrier 48 ± 2 kJ/mol  (dissociation)
- N=C=O.[C-]#[S+]: ΔE -33 ± 2 kJ/mol; barrier 178 ± 2 kJ/mol  (loss of isocyanic acid)

* * *

Start: C[C@@H]1CC[C@@H](OS)C[C@@H]1C
- C=CCCC(CCC)OS: ΔE 96 ± 3 kJ/mol; barrier 403 ± 9 kJ/mol

* * *

Start: C/N=C\OP.OC1CNCO1
- CN[C@@H](OP)O[C@@H]1CNCO1: ΔE -61 ± 3 kJ/mol; barrier 121 ± 3 kJ/mol  (addition)

* * *

Start: CCC(Br)(C[SiH2]N)C(=S)N=S
- CC[C@@]1(Br)C[Si@H](N)S/C1=N\S: ΔE -275 ± 9 kJ/mol; barrier 89 ± 9 kJ/mol
- CCC1(Br)C[SiH](N)[NH+]([S-])C1=S: ΔE -167 ± 9 kJ/mol; barrier 101 ± 9 kJ/mol
- N[SiH2]CC1(Br)CCS/C1=N\S: ΔE -166 ± 9 kJ/mol; barrier 192 ± 9 kJ/mol

* * *

Start: CC(Cl)NO.NSCSC=O
- CC(Cl)NOC=O.NSCS: ΔE -16 ± 3 kJ/mol; barrier 161 ± 3 kJ/mol
- C[C@@H](Cl)N(O)[C@H](O)SCSN: ΔE -18 ± 3 kJ/mol; barrier 164 ± 3 kJ/mol  (addition)
- C[C@@H](Cl)NO[C@H](O)SCSN: ΔE -11 ± 3 kJ/mol; barrier 171 ± 3 kJ/mol  (addition)